Computed activation energies (electronic energies, gas phase; relative to separate molecules; closed-shell steps only; machine-learned potential, ±1.8 kJ/mol)

**C#CCO.F**
* C=C(F)CO, activation energy 182 kJ/mol
* OC/C=C/F, activation energy 215 kJ/mol
* C#CCF.O, activation energy 269 kJ/mol
**CC(C)(C)OCC(N)O**
* CC(C)(C)OCC=O.N, activation energy 176 kJ/mol
* CC(C)(C)OCC=N.O, activation energy 248 kJ/mol
* CC(C)(C)O/C=C/N.O, activation energy 271 kJ/mol
* C=C(C)C.NC(O)CO, activation energy 274 kJ/mol
* CC(C)(C)O/C=C\O.N, activation energy 309 kJ/mol
**BO.C#CC#N**
* C=C(BO)C#N, activation energy 81 kJ/mol
* B/N=C(\O)C#C, activation energy 137 kJ/mol
* N#CC#CBO.[H][H], activation energy 159 kJ/mol
* C=C=C=NBO, activation energy 179 kJ/mol
* N#C/C=C\BO, activation energy 185 kJ/mol
* BO/C=C/C#N, activation energy 212 kJ/mol
* BOC(=N)C#C, activation energy 232 kJ/mol
* BOC=C=C=N, activation energy 233 kJ/mol
* BOC(=C)C#N, activation energy 240 kJ/mol
* N=C=C=CBO, activation energy 277 kJ/mol
**CSc1cccc(CCl)c1**
* C=C1C=CC(Cl)C(SC)=C1, activation energy 293 kJ/mol
**C#CCc1ccccc1.C=CO**
* OCCC=C=Cc1ccccc1, activation energy 144 kJ/mol
* C#CCC1=CC=CC(CC=O)C1, activation energy 198 kJ/mol
**CCC(O)=C=C(C)CCO**
* C=C(C)/C=C(\O)CC.C=O, activation energy 150 kJ/mol
* CC/C(O)=C1/OCCC1C, activation energy 280 kJ/mol
* C.CCC(=O)C#CCCO, activation energy 324 kJ/mol
* C=O.CCC(O)=C=C(C)C, activation energy 373 kJ/mol
* CC.CC(=C=C=O)CCO, activation energy 397 kJ/mol
**C#CCO.S**
* C=C(S)CO, activation energy 217 kJ/mol
* OC/C=C/S, activation energy 230 kJ/mol